Substituent effects on [R]C=C with methylamine (addition), calculated (gas phase, no zero-point energy; relative to separate molecules; closed-shell steps only; lowest routes found; ±0.5 kcal/mol)

R = 2-thienyl: C=Cc1cccs1.CN → CNC(C)c1cccs1

| R | barrier (kcal/mol) | reaction energy (kcal/mol) |
|---|---|---|
| methylthio | 50 | -19 |
| methyl | 49 | -20 |
| cyclopropyl | 57 | -18 |
| 2-thienyl | 52 | -18 |
| methoxy | 52 | -22 |